Isomers by computed energy, kcal/mol (electronic energies, gas phase; best shapes found; from a machine-learned potential)

| isomer | energy |
|---|---|
| CC1=CC(C=N)=C(CO)C1 | 0.0 |
| CC1=CC2=C(COC2N)C1 | 0.3 ± 0.7 |
| C[C@@H]1C=C2CO[C@H](N)C2=C1 | 3.8 ± 0.7 |
| CC1=C[C@@H]2CO[C@H](N)C2=C1 | 5.4 ± 0.7 |

---

| isomer | energy |
|---|---|
| C=C(C=O)SC1OCOC1=C | 0.0 |
| O=CC(=S)CC=C=COCO | 25.1 ± 0.8 |
| C=C1SC(OCO)=C=CC1O | 29.7 ± 0.8 |
| C#CC(OCO)SC(=C)C=O | 30.9 ± 0.8 |

---

| isomer | energy |
|---|---|
| C#Cc1cccc([O-])c1 | 0.0 |
| C#CC1=CC=C/C1=C\[O-] | 6.8 ± 0.4 |
| C#Cc1[c-]c(O)ccc1 | 36.8 ± 0.4 |
| C#Cc1cc[c-]c(O)c1 | 37.1 ± 0.4 |
| C#Cc1c[c-]cc(O)c1 | 48.1 ± 0.4 |
| C#Cc1[c-]ccc(O)c1 | 50.4 ± 0.4 |
| [C-]1=CO[C@@]23C=C[C@H]4[C@@H]2[C@]143 | 107.5 ± 0.4 |

---

| isomer | energy |
|---|---|
| CNC#CC(C)C(=O)F | 0.0 |
| C[NH+]=C=C/C(C)=C(\[O-])F | 6.2 ± 0.6 |
| CNC#CC(C)(F)C=O | 18.3 ± 0.6 |
| CN=C=C1[C@@H](C)[C@]1(O)F | 26.5 ± 0.6 |
| CN=C=C1[C@@H](C)[C@@]1(O)F | 26.5 ± 0.6 |